Calculated barriers for different R in [R]c1ccccn1 with methylborane (addition) (gas phase, electronic energies; relative to separate molecules; lowest routes found; ±3 kJ/mol)

R = propynyl: BC.CC#Cc1ccccn1 → CBC1C=CCC(C#CC)=N1

| R | barrier (kJ/mol) | reaction energy (kJ/mol) |
|---|---|---|
| methyl | 149 | -12 |
| methoxymethyl | 151 | -10 |
| propargyl | 152 | -12 |
| propynyl | 153 | -10 |
| amino | 153 | -16 |
| fluoromethyl | 156 | -9 |
| hydroxy | 157 | -20 |